Calculated barriers (electronic energies, gas phase; machine-learned potential)

CC/C(O)=C(/S)CNC

| product | barrier (kJ/mol) | kind |
|---|---|---|
| CCC(=O)C(S)CNC | 152 ± 3 |  |
| C=C(S)C(O)(CC)NC | 301 ± 9 | [1,3] shift of a group |
| C.C=C(O)/C(S)=C\NC | 353 ± 9 | loss of methane |